Isomers, calculated energies in kcal/mol (gas phase, electronic energies; best shapes found)

| isomer | energy |
|---|---|
| CS(=O)CC(C=O)N=O | 0.0 |
| [CH2-][S+]1CC(N=O)C(O)O1 | 17.0 ± 0.6 |
| C[S+](O)[CH-]C(C=O)N=O | 25.4 ± 0.6 |
| C[S+]1[CH-]C(N=O)C(O)O1 | 28.4 ± 0.6 |
| [CH2-][S+](O)CC(C=O)N=O | 28.9 ± 0.6 |

---

| isomer | energy |
|---|---|
| CB(C)Cl | 0.0 |
| CCBCl | 15.4 ± 0.3 |
| CBCCl | 41.3 ± 0.3 |
| [CH2-]B[Cl+]C | 84.2 ± 0.3 |

---

| isomer | energy |
|---|---|
| CS(=O)C[BH-]1O[N+]1=O | 0.0 |
| CS(=O)BC[N+](=O)[O-] | 13.1 ± 0.6 |
| CS(=O)B/C=[N+](/[O-])O | 17.0 ± 0.6 |
| CS(=O)BCON=O | 17.8 ± 0.6 |
| O=[N+](O)C[BH-]1CS1=O | 34.2 ± 0.6 |

---

| isomer | energy |
|---|---|
| C=N/N=C(\N)COC | 0.0 |
| C/N=N\C(=N)COC | 23.2 ± 0.6 |
| C/N=N\C(N)=C/OC | 28.0 ± 0.6 |
| CN/N=C1/NC1OC | 41.7 ± 0.6 |

---

| isomer | energy |
|---|---|
| C=N[C@@]1(P)C=C(O)N[C@@H](C)N1 | 0.0 |
| C=NC(P)(CC(=N)O)/N=C/C | 0.2 ± 0.8 |
| C=N[C@@]1(P)C=C([O-])[NH2+][C@@H](C)N1 | 18.0 ± 0.8 |

---

| isomer | energy |
|---|---|
| CC1=C[C@@H](CF)[C@H](C)O1 | 0.0 |
| CC/C(=C\C(C)=O)CF | 1.9 ± 0.6 |
| C/C=C(/CF)CC(C)=O | 2.8 ± 0.6 |
| C=CC(CF)CC(C)=O | 4.6 ± 0.6 |
| C=CC(/C=C(/C)O)CF | 14.9 ± 0.6 |
| CC1=C[C-](CF)C(C)[OH+]1 | 75.8 ± 0.6 |

---

| isomer | energy |
|---|---|
| [BH3-]n1c[n+](O)oc1=O | 0.0 |
| [BH3-][N+](=C)C(=O)ON=O | 1.5 ± 0.6 |
| [BH3-]N(C#[O+])C[N+](=O)[O-] | 6.9 ± 0.6 |

---

| isomer | energy |
|---|---|
| NC(=O)CBc1ccc(F)cc1 | 0.0 |
| N=C(O)CBc1ccc(F)cc1 | 12.0 ± 0.8 |
| O=C1CB[C@@H]2C=CC(F)=C[C@H]2N1 | 27.6 ± 0.8 |
| N=C1CBC2=CC=C(F)C(C2)O1 | 56.5 ± 0.8 |

---

| isomer | energy |
|---|---|
| [SiH3]Cc1ccon1 | 0.0 |
| C=C1[SiH2]CC1N=O | 45.3 ± 0.5 |
| C#CC(C[SiH3])N=O | 64.9 ± 0.5 |

---

| isomer | energy |
|---|---|
| BCS(C)=O | 0.0 |
| [BH2-]=C[S+](C)O | 5.2 ± 0.3 |
| BC[S+]([CH2-])O | 29.8 ± 0.4 |